Reactions found by calculation (gas phase, electronic energies; reactants and products apart)

CC#CC(C=[C:2]=O)=[CH2:1] → CC#CC1=C[C:2](=O)[CH2:1]1 (ring closure (ring of 4)): formed C1-C2; barrier 29.3 ± 0.3 kcal/mol, reaction energy 0.4 ± 0.3 kcal/mol

O=C=CC(C#C[CH3:2])=[CH2:1] → O=C=CC(=C=C=[CH2:2])[CH3:1] ([1,5] hydrogen shift): broken C2-H3; formed C1-H3; barrier 69.8 ± 0.3 kcal/mol, reaction energy 9.2 ± 0.3 kcal/mol

C=[C:1](C#[C:2]C)[CH:3]=C=[O:4] → C=[C:1]=C=[C:2](C)[O:4]C#[CH:3] ([3,3] sigmatropic shift): broken C1-C3; formed C2-O4; barrier 72.2 ± 0.3 kcal/mol, reaction energy 53.3 ± 0.3 kcal/mol

FCC1=[CH:1]C[CH2:2]C=C1 → FCC1=CC=[CH:2]C[CH2:1]1 ([1,5] hydrogen shift): broken C2-H3; formed C1-H3; barrier 45.0 ± 0.6 kcal/mol, reaction energy -0.9 ± 0.6 kcal/mol

FCC1=C[CH2:1][CH2:2]C=C1 → FC/C(C=[CH2:1])=C/C=[CH2:2] (ring opening): broken C1-C2; barrier 48.9 ± 0.6 kcal/mol, reaction energy 18.3 ± 0.6 kcal/mol

FCC1=[CH:1]C[CH2:2][CH:3]=C1 → FCC1=C[CH2:3][C@H:2]2C[C@@H:1]12 (rearrangement): broken C2-H4; formed C1-C2, C3-H4; barrier 65.1 ± 0.6 kcal/mol, reaction energy 11.5 ± 0.6 kcal/mol

FCC1=[CH:1][CH2:2]C[CH:3]=C1 → FCC1=C[C@@H:3]2C[C@@H:2]2[CH2:1]1 (rearrangement): broken C2-H4; formed C1-H4, C2-C3; barrier 65.7 ± 0.6 kcal/mol, reaction energy 11.2 ± 0.6 kcal/mol

C1=CC([CH2:2][F:1])=C[CH2:3]C1 → C1=CC(=[CH2:2])C=[CH:3]C1.[FH:1] (loss of hydrogen fluoride): broken F1-C2, C3-H4; formed F1-H4; barrier 73.7 ± 0.6 kcal/mol, reaction energy 3.6 ± 0.6 kcal/mol

C=C1[C@H](C)[C@:1]1([PH2:2])[O:3]C → C=C1C(C)[C:1]1=[PH:2].C[OH:3] (loss of methanol): broken C1-O3, P2-H4; formed O3-H4; barrier 52.9 ± 0.6 kcal/mol, reaction energy 17.8 ± 0.6 kcal/mol

C=[C:1]1[C@H](C)[C@@:2]1(OC)[PH2:3] → C=[CH:1]C(C)[C:2](OC)=[PH:3] (rearrangement): broken C1-C2, P3-H4; formed C1-H4; barrier 56.4 ± 0.6 kcal/mol, reaction energy -25.2 ± 0.6 kcal/mol

C[C@H]1C(=[CH2:1])[C@@:2]1(P)[O:3][CH3:4] → CC1C([CH3:1])=[C:2]1P.[O:3]=[CH2:4] (loss of formaldehyde): broken C2-O3, C4-H5; formed C1-H5; barrier 56.8 ± 0.6 kcal/mol, reaction energy 15.6 ± 0.6 kcal/mol

C=[C:1]1[C@@](P)(OC)[C@H:2]1[CH3:3] → C=[CH:1]C(P)(OC)[CH:2]=[CH2:3] (rearrangement): broken C1-C2, C3-H4; formed C1-H4; barrier 64.5 ± 0.6 kcal/mol, reaction energy -12.0 ± 0.6 kcal/mol

COC(=O)[CH:4]=[CH2:3].O=C[CH:2](F)C=[CH2:1] → COC(=O)[CH2:4][CH2:3][CH2:1]/C=[C:2](\F)C=O (addition): broken C2-H5; formed C1-C3, H5-C4; barrier 28.9 ± 0.8 kcal/mol, reaction energy -29.9 ± 0.8 kcal/mol

COC(C=[CH2:3])=[O:4].O=CC(F)[CH:2]=[CH2:1] → COC1=C[CH2:3][CH2:1][C@H:2]([C@H](F)C=O)[O:4]1 ([4+2] cycloaddition): formed C1-C3, C2-O4; barrier 29.2 ± 0.8 kcal/mol, reaction energy -11.4 ± 0.8 kcal/mol

C=C[C:3](OC)=[O:4].C=C[CH:1](F)C=[O:2] → C=C/[C:1](F)=C\[O:2][C:3](C=C)(OC)[OH:4] (addition): broken C1-H5; formed O2-C3, H5-O4; barrier 37.6 ± 0.9 kcal/mol, reaction energy 9.9 ± 0.8 kcal/mol

C=C[C:3](OC)=[O:4].O=C[CH:2](F)C=[CH2:1] → C=C[C:3](OC)([CH2:1]/C=[C:2](\F)C=O)[OH:4] (addition): broken C2-H5; formed C1-C3, H5-O4; barrier 41.6 ± 0.9 kcal/mol, reaction energy -0.4 ± 0.8 kcal/mol

COC(C=[CH2:2])=[O:3].O=CC(F)C=[CH2:1] → CO/C(=C/[CH3:2])[O:3]/[CH:1]=C\C(F)C=O (addition): broken C1-H4; formed C1-O3, H4-C2; barrier 72.3 ± 0.8 kcal/mol, reaction energy 11.0 ± 0.8 kcal/mol

C/[NH+]=[C:1](C=O)\[CH:2]=[P:3](/SC)=[CH:4]/[O-] → CN[C@@:1]1(C=O)[C@H:2]([CH:4]=O)[P:3]1SC (rearrangement): broken P3-C4; formed C1-P3, C2-C4; barrier 36.9 ± 0.8 kcal/mol, reaction energy 5.6 ± 0.8 kcal/mol

C[C:1](/C=C/CS)([CH3:2])[Br:3] → C[C:1](/C=C/CS)=[CH2:2].[BrH:3] (loss of hydrogen bromide): broken C1-Br3, C2-H4; formed Br3-H4; barrier 38.4 ± 0.6 kcal/mol, reaction energy 18.6 ± 0.6 kcal/mol

C[C:1](C)(/C=[CH:3]/CS)[Br:2] → C[C:1](C)=C[CH:3](CS)[Br:2] ([1,3] shift of a group): broken C1-Br2; formed Br2-C3; barrier 41.4 ± 0.6 kcal/mol, reaction energy -0.8 ± 0.6 kcal/mol

CC(C)(Br)/[CH:1]=[CH:2]/C[SH:3] → CC(C)(Br)[CH:1]1[CH2:2]C[S:3]1 (rearrangement): broken S3-H4; formed C1-S3, C2-H4; barrier 56.1 ± 2.1 kcal/mol, reaction energy -3.1 ± 0.6 kcal/mol

CC(C)(Br)/[CH:1]=[CH:2]/C[SH:3] → CC(C)(Br)[CH2:1][CH:2]1C[S:3]1 (rearrangement): broken S3-H4; formed C1-H4, C2-S3; barrier 57.2 ± 0.6 kcal/mol, reaction energy -3.6 ± 0.6 kcal/mol

C[C:2](/C=C/CS)([CH3:1])[Br:3] → C[CH:2](/C=C/CS)[CH2:1][Br:3] (rearrangement): broken C1-H4, C2-Br3; formed C1-Br3, C2-H4; barrier 66.2 ± 0.6 kcal/mol, reaction energy 4.5 ± 0.6 kcal/mol